Lowest calculated barriers found (gas phase, no zero-point energy; reactants and products apart; closed-shell steps only)

C[C@@]12CPC(=CS1)[C@@H]2F

| product | barrier (kJ/mol) | reaction energy (kJ/mol) |
|---|---|---|
| CC12C[PH]3=C(C3S1)C2F | 85 ± 3 | 81 ± 3 |
| C[C@@]12CP[C@]1(C=S)[C@@H]2F | 156 ± 9 | 7 ± 3 |
| C[C@@]1(F)CPC2=CS[C@H]21 | 215 ± 3 | -62 ± 3 |

C#C[C@@]1(C(=C)C)N[C@@H]1S

| product | barrier (kJ/mol) | reaction energy (kJ/mol) |
|---|---|---|
| C#CC(NC=S)=C(C)C | 90 ± 3 | -126 ± 3 |
| C#CC(N)(C=S)C(=C)C | 143 ± 3 | -42 ± 3 |
| C#C[C-](/[NH+]=C\S)C(=C)C | 149 ± 3 | 30 ± 3 |
| C#C/C(=[NH+]\C[S-])C(=C)C | 223 ± 3 | 28 ± 3 |
| C#CC(/N=C/S)C(=C)C | 289 ± 3 | -54 ± 3 |
| C#CC1(C(=C)C)C=N1.S | 299 ± 3 | 109 ± 3 |

CC(=O)OC(C)CF

| product | barrier (kJ/mol) | reaction energy (kJ/mol) |
|---|---|---|
| C=CCF.CC(=O)O | 220 ± 2 | 78 ± 2 |
| C/C=C/F.CC(=O)O | 230 ± 2 | 68 ± 2 |
| C/C=C\F.CC(=O)O | 231 ± 2 | 65 ± 2 |
| C=C(C)OC(C)=O.F | 284 ± 2 | 54 ± 2 |
| C=C(O)OC(C)CF | 311 ± 2 | 113 ± 2 |
| C=C=O.CC(O)CF | 323 ± 2 | 162 ± 2 |
| C[C@@H]1CO[C@](C)(F)O1 | 330 ± 3 | 10 ± 2 |
| CCC(F)OC(C)=O | 382 ± 2 | -24 ± 2 |
| CC(=O)CF.C[C]O | 437 ± 2 | 331 ± 2 |

C1=CCNOC=1.NSC1=CCN1

| product | barrier (kJ/mol) | reaction energy (kJ/mol) |
|---|---|---|
| NSC1=NC[C@@H]1[C@@H]1C=CCNO1 | 35 ± 4 | -315 ± 4 |
| NS[C@@]12NC[C@@H]1[C@@H]1ONCC=C12 | 54 ± 4 | -246 ± 4 |

COc1ccc(CC=[OH+])cc1

| product | barrier (kJ/mol) | reaction energy (kJ/mol) |
|---|---|---|
| C[O+]=C1C=CC(/C=C\O)C=C1 | 158 ± 3 | 24 ± 2 |

C=C[C@@](C)(O)[C@H]([SiH3])NC

| product | barrier (kJ/mol) | reaction energy (kJ/mol) |
|---|---|---|
| C/C=C(/C)O.C/N=C\[SiH3] | 203 ± 3 | 70 ± 3 |
| CN[C@H]1[SiH2]CC[C@@]1(C)O | 226 ± 3 | -111 ± 3 |
| C/C=C(\C)O.CNC=[SiH2] | 248 ± 3 | 138 ± 3 |
| CN[C@H]1[SiH2][C@H](C)[C@@]1(C)O | 253 ± 3 | -38 ± 3 |
| C=CC(=C)C([SiH3])NC.O | 286 ± 3 | 65 ± 3 |
| C=CC(C)=O.CNC[SiH3] | 336 ± 3 | 47 ± 3 |
| C[C@@H]1CN[C@@H]([SiH3])[C@]1(C)O | 398 ± 3 | -76 ± 3 |

COC(C)(ON)C(C)C

| product | barrier (kJ/mol) | reaction energy (kJ/mol) |
|---|---|---|
| COC(C)=C(C)C.NO | 262 ± 3 | 87 ± 3 |
| CN.COC(=O)C(C)C | 263 ± 9 | -166 ± 3 |

CSC(CCl)OC(C)=O

| product | barrier (kJ/mol) | reaction energy (kJ/mol) |
|---|---|---|
| CC(=O)O.CS/C=C/Cl | 200 ± 3 | 68 ± 3 |
| CSCC(Cl)OC(C)=O | 203 ± 3 | -4 ± 3 |
| C=C(OC(C)=O)SC.Cl | 277 ± 3 | 83 ± 3 |
| C=C(O)OC(CCl)SC | 313 ± 3 | 117 ± 3 |
| C=C=O.CSC(O)CCl | 313 ± 3 | 157 ± 3 |
| CSC(=O)CCl.C[C]O | 418 ± 3 | 295 ± 3 |